Computed reactant, transition state and product (gas phase, no zero-point energy; machine-learned potential, ±0.7 kcal/mol)

O[C@]1(Br)OCCC[C@@H]1Cl → Br.O=C1OCCCC1Cl (loss of hydrogen bromide)

17
reactant, positions in Å
O 0.949 -2.394 -0.359
C 0.667 -1.128 0.031
Br 2.303 -0.454 1.130
O -0.415 -1.216 0.823
C -0.915 0.021 1.352
C -1.217 1.015 0.251
C 0.028 1.240 -0.594
C 0.569 -0.090 -1.097
Cl -0.522 -0.742 -2.364
H 1.728 -2.382 -0.921
H -0.172 0.417 2.047
H -1.806 -0.262 1.903
H -1.543 1.953 0.700
H -2.030 0.639 -0.369
H -0.179 1.880 -1.449
H 0.806 1.715 0.004
H 1.543 0.020 -1.565

17
transition state, 14.9 kcal/mol above the reactant
O 1.113 -2.302 -0.236
C 0.436 -1.228 -0.081
Br 3.166 -0.372 0.475
O -0.436 -1.256 0.847
C -1.105 -0.028 1.304
C -1.291 1.001 0.219
C 0.015 1.211 -0.528
C 0.485 -0.111 -1.092
Cl -0.647 -0.701 -2.373
H 2.074 -1.961 -0.338
H -0.460 0.335 2.101
H -2.039 -0.388 1.719
H -1.615 1.924 0.701
H -2.078 0.692 -0.468
H -0.098 1.924 -1.340
H 0.802 1.564 0.141
H 1.473 -0.071 -1.530

17
product, -2.0 kcal/mol relative to the reactant
O 1.301 -2.003 0.238
C 0.475 -1.124 0.214
Br 4.101 -1.349 -1.396
O -0.600 -1.220 0.997
C -1.459 -0.093 1.277
C -1.554 0.902 0.146
C -0.153 1.294 -0.281
C 0.596 0.059 -0.736
Cl -0.043 -0.515 -2.310
H 2.934 -1.808 -0.702
H -1.063 0.386 2.174
H -2.420 -0.537 1.516
H -2.116 1.767 0.497
H -2.095 0.471 -0.697
H -0.153 2.033 -1.081
H 0.388 1.724 0.567
H 1.654 0.244 -0.900

Bond lengths, start to saddle to product (Å; atoms in order): O1–H10 0.96, 1.02, 1.89; C2–Br3 2.08, 2.91, 3.97; Br3–H10 2.87, 2.09, 1.43